Computed reactions, easiest found (electronic energies, gas phase; reactants and products apart)

{
  "reactant": "COCC(O)P",
  "reactions_ev": [
    {
      "product": "COCC=P.O",
      "barrier": 2.17,
      "reaction_energy": 0.56,
      "error": 0.02,
      "type": "loss of water"
    },
    {
      "product": "COCC=O.P",
      "barrier": 2.48,
      "reaction_energy": 0.7,
      "error": 0.02
    },
    {
      "product": "CO.O=CCP",
      "barrier": 2.77,
      "reaction_energy": 0.16,
      "error": 0.02,
      "type": "loss of methanol"
    },
    {
      "product": "C=CO.COP",
      "barrier": 2.8,
      "reaction_energy": 0.3,
      "error": 0.02
    },
    {
      "product": "CO/C=C/P.O",
      "barrier": 3.25,
      "reaction_energy": 0.33,
      "error": 0.02,
      "type": "loss of water"
    },
    {
      "product": "COC.O=CP",
      "barrier": 3.6,
      "reaction_energy": 0.8,
      "error": 0.09
    }
  ]
}

* * *

{
  "reactant": "C=C(O)C(=C)O.COC(Br)=C=S",
  "reactions_ev": [
    {
      "product": "C=C(O)C(=[OH+])C/C([S-])=C(/Br)OC",
      "barrier": 0.13,
      "reaction_energy": -0.6,
      "error": 0.04,
      "type": "addition"
    }
  ]
}